Computed reactions and their energies (electronic energies, gas phase; reactants and products apart; closed-shell steps only; machine-learned potential, ±0.8 kcal/mol)

C=C[CH2:1]C([C@@H](C)C[C@H](C)S)=[CH2:2]>>C=C/[CH:1]=C(\[C@@H](C)C[C@H](C)S)[CH3:2]
broken C1–H3; formed C2–H3
ΔE -4 kcal/mol

C=CCC(=C)[C@@H](C)[CH2:1][C@H:2](C)[SH:3]>>C=CCC(=C)C(C)[CH3:1].C[CH:2]=[S:3]
broken C1–C2, S3–H4; formed C1–H4
ΔE 23 kcal/mol

C=C([C@@H](C)C[C@H](C)S)[CH2:2]C=[CH2:1]>>C=C([C@@H](C)C[C@H](C)S)/[CH:2]=C/[CH3:1]
broken C2–H3; formed C1–H3
ΔE -4 kcal/mol

O/[CH:2]=C(/F)C#[N:1].O[CH:3](Br)N1CN1>>O[C@H:2](C(F)=C=[NH:1])[C@:3](O)(Br)N1CN1
broken C3–H4; formed N1–H4, C2–C3
ΔE 7 kcal/mol

N/C=C(/F)[C:4]#[CH:3].NC/C([SH:1])=[CH:2]/Cl>>N/C=C(/F)[C:4]([CH:2](Cl)C(CN)=[S:1])=[CH2:3]
broken S1–H5; formed C2–C4, H5–C3
ΔE -37 kcal/mol

N/[CH:4]=C(/F)C#[CH:3].NC/[C:1](S)=[CH:2]/Cl>>NC[C@:1]1(S)[C@@H:2](Cl)[CH:3]=C=C(F)[C@H:4]1N
formed C1–C4, C2–C3
ΔE -13 kcal/mol

C#C/[C:3](F)=[CH:4]\N.NC/C([SH:1])=[CH:2]/Cl>>C#C[C@:3](F)([C@@H:2](Cl)C(CN)=[S:1])[CH2:4]N
broken S1–H5; formed C2–C3, H5–C4
ΔE -17 kcal/mol

N/[CH:3]=C(/F)C#[CH:2].NC/C(=C/Cl)[SH:1]>>NC/C(=C/Cl)[S:1][CH:2]=C=C(F)[CH2:3]N
broken S1–H4; formed S1–C2, H4–C3
ΔE -17 kcal/mol